Computed reactions, easiest found (gas phase, electronic energies; reactants and products apart; closed-shell steps only; from a machine-learned potential)

Start: C[C@@]12C=C[C@@H]1O[C@@H]2F
* CC1=CC=COC1F, Ea = 40.9 ± 2.1 kcal/mol, ΔE -37.7 ± 0.6 kcal/mol
* C[C@]1(C=O)C=C[C@H]1F, Ea = 42.6 ± 0.6 kcal/mol, ΔE -13.8 ± 0.6 kcal/mol
* CC1=CC=C1.O=CF, Ea = 45.9 ± 0.6 kcal/mol, ΔE 31.7 ± 0.6 kcal/mol
* CC(/C=C\C=O)=C/F, Ea = 53.3 ± 0.6 kcal/mol, ΔE -22.5 ± 0.6 kcal/mol

Start: CC1(C=O)C=CCN1
* C[C@@]12NC=C[C@@H]1[C@@H]2O, Ea = 45.2 ± 0.6 kcal/mol, ΔE 12.5 ± 0.6 kcal/mol
* C=O.Cc1ccc[nH]1, Ea = 59.2 ± 0.6 kcal/mol, ΔE 2.8 ± 0.6 kcal/mol
* C=C(C=O)/C=C\CN, Ea = 63.2 ± 0.6 kcal/mol, ΔE 11.5 ± 0.6 kcal/mol
* C=CC(C)(C=O)N=C, Ea = 93.9 ± 0.6 kcal/mol, ΔE 17.1 ± 0.6 kcal/mol

Start: C=C=C1CNOC1/C=C/P
* C=C[C@@]12CNO[C@@H]1[C@H]2C=P, Ea = 43.2 ± 0.7 kcal/mol, ΔE -5.0 ± 0.7 kcal/mol

Start: CC(O)C=C=S.OCC[SiH3]
* CC(O)/C=C/S[SiH2]CCO, Ea = 22.9 ± 0.7 kcal/mol, ΔE -46.6 ± 0.7 kcal/mol
* CC(C=C=S)O[SiH2]CCO.[H][H], Ea = 38.7 ± 0.7 kcal/mol, ΔE -20.2 ± 0.7 kcal/mol
* CC(O)/C=C/SOCC[SiH3], Ea = 57.6 ± 0.7 kcal/mol, ΔE -8.2 ± 0.7 kcal/mol

Start: CC(C)=CN(C)C(C)(C)C
* CC(C)(C)/C=N/C(C)(C)C, Ea = 83.3 ± 2.1 kcal/mol, ΔE -15.2 ± 0.7 kcal/mol

Start: FC=C=CBr.P/C=C\CSCl
* F/C=C\[C@@H](Br)[C@H](C=P)CSCl, Ea = 19.7 ± 0.8 kcal/mol, ΔE -43.3 ± 0.8 kcal/mol
* F[C@@H](/C=C/Br)[C@H](P)/C=C/SCl, Ea = 32.3 ± 0.8 kcal/mol, ΔE -41.9 ± 0.8 kcal/mol